Isomers, calculated energies in kJ/mol (gas phase, electronic energies; best shapes found; machine-learned potential, ±2 kJ/mol)

CC(=S)SCC(O)=S  0
C[C@@]1(S)S[C@@H]1C(=O)S  20
CC(=S)S/C=C(\O)S  50

---

N=C1CC(=O)/C1=C\Cl  0
C=C1NC(Cl)C1=C=O  51
O=C1CC2=C1C(Cl)N2  197
OC1=C2C(=NC2Cl)C1  280

---

N[C@@]12CNO[C@]1(N)N[SiH2]C2  0
NC1=N[SiH2]CC1(N)CNO  14
N=C1ONCC1(N)C[SiH2]N  17
N=C1N[SiH2]CC1(N)CNO  17

---

C=C(O)C(F)NC=O  0
O=C1COCNC1F  44
OC1=COCNC1F  57
C=NC(F)C(=O)CO  79
O=CCOC/N=C\F  106